Substituent effects on [R]C1C=N1, calculated (gas phase, electronic energies; closed-shell steps only; lowest routes found; machine-learned potential)

R = 4-chlorophenyl: Clc1ccc(C2C=N2)cc1 → N=C=Cc1ccc(Cl)cc1

R,barrier / eV,reaction energy / eV
bromo,2.22 ± 0.01,-0.59 ± 0.01
4-methylphenyl,1.88 ± 0.03,-0.81 ± 0.03
cyano,1.93 ± 0.02,-0.88 ± 0.02
isopropenyl,1.91 ± 0.02,-0.85 ± 0.02
fluoro,2.62 ± 0.01,-0.13 ± 0.01
4-methoxyphenyl,1.89 ± 0.03,-0.80 ± 0.03
2-thienyl,1.89 ± 0.02,-0.79 ± 0.02
4-chlorophenyl,1.89 ± 0.03,-0.81 ± 0.03